Lowest calculated barriers found (gas phase, no zero-point energy; products apart; closed-shell steps only; machine-learned potential, ±0.8 kcal/mol)

Start: CC[C@H](Cl)[C@@](C)(NN)OCN

| product | barrier (kcal/mol) | reaction energy (kcal/mol) |
|---|---|---|
| C=N.CC[C@H](Cl)[C@](C)(O)NN | 51.7 | 14.3 |
| CC/C(Cl)=C(\C)NN.NCO | 54.2 | 15.7 |